Calculated reactions, lowest barriers found (gas phase, no zero-point energy; relative to separate molecules; closed-shell steps only; ±0.8 kcal/mol)

From C1=CN=CCC1.CN1OC1(C)C

| product | barrier (kcal/mol) | reaction energy (kcal/mol) |
|---|---|---|
| CN1O[C@]1(C)C[C@@H]1CCCC=N1 | 56.0 | -22.1 |